Calculated start, saddle point and product (gas phase, no zero-point energy; machine-learned potential, ±0.5 kcal/mol)

C=C[O-].N#CCBr → C=CO.N#C[CH-]Br (hydrogen transfer between molecules)

Start (Å)
C 1.186 0.441 -0.591
C 2.246 1.398 -0.345
N 3.092 2.160 -0.134
Br 1.244 -0.112 -2.461
H 1.327 -0.460 -0.004
H 0.168 0.840 -0.366
C -1.472 -1.356 0.337
C -1.630 -0.125 0.919
O -1.381 1.033 0.425
H -1.160 -1.457 -0.696
H -1.733 -2.247 0.892
H -2.004 -0.151 1.962

Saddle point (Å), 4.6 kcal/mol above the start
C 1.274 0.456 -0.565
C 2.203 1.543 -0.490
N 2.907 2.463 -0.373
Br 1.004 -0.023 -2.461
H 1.703 -0.436 -0.116
H 0.003 0.717 0.011
C -1.434 -1.449 0.395
C -1.630 -0.210 0.898
O -1.024 0.910 0.571
H -0.732 -1.640 -0.406
H -2.012 -2.272 0.789
H -2.382 -0.096 1.684

Product (Å), 3.7 kcal/mol from the start
C 1.368 0.448 -0.549
C 2.300 1.524 -0.565
N 3.004 2.454 -0.512
Br 1.007 -0.101 -2.427
H 1.824 -0.435 -0.104
H -0.145 0.753 0.225
C -1.461 -1.422 0.352
C -1.697 -0.228 0.918
O -1.022 0.909 0.752
H -0.658 -1.571 -0.354
H -2.105 -2.253 0.600
H -2.533 -0.114 1.602

Bond lengths, start to saddle to product (Å; atoms in order): C1-H6 1.12, 1.42, 1.73; H6-O9 1.75, 1.19, 1.04